Calculated relative energies of isomers, kJ/mol (gas phase, no zero-point energy; best shapes found; machine-learned potential)

| isomer | energy |
|---|---|
| COC(=O)/C=C\S | 0 |
| CO/C(O)=C/C=S | 33 ± 2 |
| COC1=CC(S)O1 | 185 ± 2 |
| COC(O)=C=CS | 190 ± 2 |

---

| isomer | energy |
|---|---|
| C=C[SiH](C(=C)C)C(C)=O | 0 |
| C=C(C)[Si]1(C(C)=O)CC1 | 29 ± 3 |
| C=C(C)[Si]1(C(=C)O)CC1 | 63 ± 3 |
| C=C1COC(C)[Si]12CC2 | 70 ± 3 |
| C=C[Si](C(C)=O)=C(C)C | 77 ± 3 |
| C=C1CC(C)(O)[Si]12CC2 | 100 ± 3 |

---

| isomer | energy |
|---|---|
| C=C=CO/C(C=C=C)=C/C=N | 0 |
| C=C=C=C(CC=N)OC=C=C | 44 ± 3 |
| C=C=C=C(OC=C=C)C1CN1 | 106 ± 3 |
| C=C=C=C([CH-][NH+]=C)OC=C=C | 151 ± 3 |

---

| isomer | energy |
|---|---|
| C=C1C(=O)OCC1(C)C | 0 |
| CC1=COC(=O)CCC1 | 17 ± 2 |
| C=C1CCCC(=O)OC1 | 28 ± 2 |
| C=CC(=O)OCC(=C)C | 77 ± 2 |